Calculated barriers (gas phase, electronic energies; relative to separate molecules; closed-shell steps only; machine-learned potential)

NCC(=O)O.NO

| product | barrier (kcal/mol) | kind |
|---|---|---|
| NCC(O)(O)NO | 29.9 ± 0.5 | addition |


NO.O=C(O)CCCO

| product | barrier (kcal/mol) | kind |
|---|---|---|
| OCCCC(O)(O)NO | 43.4 ± 0.6 | addition |
| NOC(=O)CCCO.O | 53.4 ± 0.6 |  |


CC(C)CC(=O)O.NO

| product | barrier (kcal/mol) | kind |
|---|---|---|
| CC(C)CC(=O)ON.O | 40.7 ± 0.6 |  |


CC(C)(C)CC(=O)O.NO

| product | barrier (kcal/mol) | kind |
|---|---|---|
| CC(C)(C)CC(O)(O)ON | 38.1 ± 0.7 | addition |
| CC(C)(C)CC(O)(O)NO | 41.4 ± 0.7 | addition |
| CC(C)(C)C.NOC(=O)O | 82.3 ± 0.7 |  |


O=C(O)CF.c1c[nH]cn1

| product | barrier (kcal/mol) | kind |
|---|---|---|
| O=C(CF)OC1CN=CN1 | 33.4 ± 0.7 | addition |
| O[C@]1(CF)O[C@H]2N=C[C@@H]1N2 | 38.2 ± 0.7 | [4+2] cycloaddition |
| OC(O)(CF)C1C=NC=N1 | 47.0 ± 0.7 | addition |
| O/C(=C/F)OC1CNC=N1 | 56.6 ± 0.7 | addition |
| O=C(O)[C@H](F)[C@H]1N=CCN1 | 65.9 ± 0.7 | addition |


O=C(O)CCCO.c1c[nH]cn1

| product | barrier (kcal/mol) | kind |
|---|---|---|
| O=C(CCCO)OC1CNC=N1 | 40.5 ± 0.8 | addition |


COCC(=O)O.c1c[nH]cn1

| product | barrier (kcal/mol) | kind |
|---|---|---|
| COCC(=O)OC1CNC=N1 | 39.0 ± 0.8 | addition |
| COCC(O)(O)C1C=NC=N1 | 44.5 ± 0.8 | addition |
| COCC(O)(O)n1ccnc1 | 52.2 ± 0.8 | addition |
| CO/C=C(\O)OC1CN=CN1 | 53.6 ± 0.8 | addition |
| CO[C@H](C(=O)O)[C@H]1N=CCN1 | 56.5 ± 0.8 | addition |
| O=C(O)COCC1N=CCN1 | 69.5 ± 0.8 | addition |
| COCC(O)(O)c1ncc[nH]1 | 73.8 ± 0.8 | addition |


CC(C)CC(=O)O.c1c[nH]cn1

| product | barrier (kcal/mol) | kind |
|---|---|---|
| CC(C)CC(=O)OC1CN=CN1 | 38.0 ± 0.8 | addition |
| CC(C)CC(=O)OC1CNC=N1 | 40.5 ± 0.8 | addition |
| CC(C)CC(O)(O)C1C=NC=N1 | 44.3 ± 0.8 | addition |
| CC(C)(CC(=O)O)C1C=NCN1 | 69.3 ± 2.2 | addition |